[3,3] sigmatropic shift, calculated (electronic energies, gas phase; closed-shell steps only)

reaction energy in kJ/mol
C=CC(OC(=C)Cl)C(C)C → CC(C)/C=C/CCC(=O)Cl: -117 ± 3
C=CC(C)(N=C)C(=O)C=S → C=C/C(C)=N\CSC=C=O: -28 ± 3
C=CC(C)(CN(N)N)OC=N → C/C(=C\CNC=O)CN(N)N: -72 ± 3
CC=C=NC(C)=C=O → CC#COC(C)C#N: 34 ± 2
C=CNC/N=C(\N=C=S)ON → C=NC(CC=N)(N=C=S)ON: 20 ± 3
C=C1O[C@@H](O)C(=C=O)[C@@H]1S → O=C1CC(=O)C(S)/C1=C/O: -138 ± 3
CC#C[C@@H]([SiH2]S)[C@](S)(Cl)C=O → CC(=C=C[SiH2]S)O/C=C(/S)Cl: 63 ± 3
C=C(CN=S)C(C)=O → C=C=C(C)OSN=C: 119 ± 9
C=C(C=S)N(P)C(=O)NC → C=C=CSO/C(=N/P)NC: 206 ± 3
C=C=C1CC(=O)C(C)C1 → C=C1C/C(=C/C)OC1=C: 7 ± 2